Calculated reactions (gas phase, no zero-point energy; products in contact)

CP(C)[CH+:4][CH:3]1[CH2:1][CH2:2]1>>CP(C)[CH+:4][CH2:2][CH:3]=[CH2:1]
broken C1–C2, C3–C4; formed C2–C4
reaction energy -5 ± 2 kJ/mol, barrier 108 ± 2 kJ/mol

Cl[CH+:3]C1[CH2:1][CH2:2]1>>Cl[C@@H:3]1[C@@H]([CH2+:2])[CH2:1]1
broken C1–C2; formed C1–C3
reaction energy 30 ± 1 kJ/mol, barrier 57 ± 1 kJ/mol

C1[CH2:1][CH:2]1[CH+:3][Cl:4]>>C1[CH2:1][C@H:3]2[C@@H:2]1[Cl+:4]2
broken C1–C2; formed C1–C3, C2–Cl4
reaction energy 58 ± 2 kJ/mol, barrier 120 ± 1 kJ/mol

Cl[CH+][CH:3]1[CH2:1][CH2:2]1>>Cl[CH+]/[CH:3]=[CH:1]\[CH3:2]
broken C1–H4, C2–C3; formed C2–H4
reaction energy -33 ± 1 kJ/mol, barrier 136 ± 1 kJ/mol

Cl[CH+:4][CH:3]1[CH2:1][CH2:2]1>>Cl[CH2:4][CH+:3][CH:2]=[CH2:1]
broken C1–C3, C2–H5; formed C4–H5
reaction energy 11 ± 1 kJ/mol, barrier 209 ± 1 kJ/mol

C[CH:1](C)[CH+:2]C1CC1>>C[C+:1](C)[CH2:2]C1CC1
broken C1–H3; formed C2–H3
reaction energy 19 ± 1 kJ/mol, barrier 43 ± 1 kJ/mol

C[CH:1]([CH3:2])[CH+:3]C1CC1>>C[CH2:1][C+:3](C1CC1)[CH3:2]
broken C1–C2, C3–H4; formed C1–H4, C2–C3
reaction energy -33 ± 1 kJ/mol, barrier 96 ± 1 kJ/mol

C[CH:2]([CH+:1]C1CC1)[CH3:3]>>C[CH+:2][CH2:3][CH2:1]C1CC1
broken C1–C2, C3–H4; formed C1–C3, C1–H4
reaction energy 71 ± 1 kJ/mol, barrier 107 ± 1 kJ/mol

CC(C)[CH+][CH:1]1[CH2:2][CH2:3]1>>CC(C)/C=[CH:1]/[CH+:3][CH3:2]
broken C1–C2, C3–H4; formed C2–H4
reaction energy -40 ± 1 kJ/mol, barrier 149 ± 1 kJ/mol

c1ccc([CH2:2][CH+:1]C2CC2)cc1>>c1ccc([CH+:2][CH2:1]C2CC2)cc1
broken C2–H3; formed C1–H3
reaction energy 1 ± 2 kJ/mol, barrier 63 ± 2 kJ/mol

c1cc[c:5](C[CH+:4][CH:3]2[CH2:1][CH2:2]2)cc1>>C1=C[C:5]2(C=C[CH+]1)C[C:4]2=[CH2:3].[CH2:1]=[CH2:2]
broken C1–C3, C2–C3, C4–H6; formed C3–H6, C4–C5
reaction energy 159 ± 2 kJ/mol, barrier 284 ± 2 kJ/mol

c1c[cH:2][cH:3][cH:4]c1C[CH+:1]C1CC1>>C1=C2C[C@H:1](C3CC3)[C@H:3]3[C@@H:2]([CH+]1)[C@@H:4]23
formed C1–C3, C2–C4
reaction energy 189 ± 2 kJ/mol, barrier 353 ± 2 kJ/mol

O[CH2:2][CH+:1]C1CC1>>[OH+]=[CH:2][CH2:1]C1CC1
broken C2–H3; formed C1–H3
reaction energy -14 ± 1 kJ/mol, barrier 58 ± 1 kJ/mol

OC[CH+][CH:1]1[CH2:2][CH2:3]1>>OC/C=[CH:1]/[CH+:3][CH3:2]
broken C1–C2, C3–H4; formed C2–H4
reaction energy -28 ± 1 kJ/mol, barrier 150 ± 1 kJ/mol

[CH+]([CH2:1][OH:2])[CH:3]1C[CH2:4]1>>C(=[CH2:1])[CH+:3]C[CH2:4][OH:2]
broken C1–O2, C3–C4; formed O2–C4
reaction energy 1 ± 1 kJ/mol, barrier 200 ± 1 kJ/mol

[CH+](C1CC1)[CH2:1][OH:2]>>C(/C1CC1)=[CH:1]\[OH2+:2]
broken C1–H3; formed O2–H3
reaction energy 58 ± 1 kJ/mol, barrier 218 ± 1 kJ/mol

c1cc([CH+:4][CH:3]2[CH2:1][CH2:2]2)ccn1>>c1cc([CH+:4][CH2:1][CH:3]=[CH2:2])ccn1
broken C1–C2, C3–C4; formed C1–C4
reaction energy 27 ± 3 kJ/mol, barrier 70 ± 3 kJ/mol

c1cc([CH+:4][CH:3]2[CH2:1][CH2:2]2)ccn1>>c1cc([CH2:4][CH+:3][CH:2]=[CH2:1])ccn1
broken C1–C3, C2–H5; formed C4–H5
reaction energy 23 ± 3 kJ/mol, barrier 226 ± 3 kJ/mol

c1cc([CH+:2]C2C[CH2:1]2)[cH:3]cn1>>C1=[N+]=C[CH2:3]C([C@H:2]2[C@@H]3C[C@@H:1]32)=C1
broken C1–H4; formed C1–C2, C3–H4
reaction energy 153 ± 3 kJ/mol, barrier 292 ± 3 kJ/mol

c1cc([CH+]C2CC2)[cH:1][cH:2]n1>>C1=C/C(=C/C2CC2)[CH2:1][C:2]#[N+]1
broken C2–H3; formed C1–H3
reaction energy 187 ± 3 kJ/mol, barrier 350 ± 3 kJ/mol

c1c[n:4]ccc1[CH+:3][CH:2]1C[CH2:1]1>>c1c[n+:4]2ccc1=[CH:3][CH2:1]C[CH:2]=2
broken C1–C2, C2–C3; formed C1–C3, C2–N4
reaction energy 181 ± 3 kJ/mol, barrier 457 ± 3 kJ/mol

C[C:2](C)([CH+:1]C1CC1)[CH3:3]>>C[C+:2](C)[CH:1](C1CC1)[CH3:3]
broken C2–C3; formed C1–C3
reaction energy 15 ± 1 kJ/mol, barrier 39 ± 1 kJ/mol

CC(C)(C)[CH+:1]C1[CH2:2][CH2:3]1>>CC(C)(C)[C@@H:1]1[C@@H]([CH2+:3])[CH2:2]1
broken C2–C3; formed C1–C2
reaction energy 16 ± 1 kJ/mol, barrier 44 ± 1 kJ/mol

C[C:2](C)([CH+:1]C1CC1)[CH3:3]>>C[C+:2](C)[CH2:3][CH2:1]C1CC1
broken C1–C2, C3–H4; formed C1–C3, C1–H4
reaction energy 31 ± 1 kJ/mol, barrier 105 ± 1 kJ/mol

CC(C)(C)[CH+][CH:1]1[CH2:2][CH2:3]1>>CC(C)(C)/C=[CH:1]/[CH+:2][CH3:3]
broken C1–C3, C2–H4; formed C3–H4
reaction energy -40 ± 1 kJ/mol, barrier 160 ± 1 kJ/mol

CC(C)(C)[CH+][CH:3]1[CH2:1][CH2:2]1>>CC(C)(C)[CH+]/[CH:3]=[CH:2]\[CH3:1]
broken C1–C3, C2–H4; formed C1–H4
reaction energy -27 ± 1 kJ/mol, barrier 161 ± 1 kJ/mol

C1CC([CH+:3]C2[CH2:1][CH2:2]2)C1>>C1CC([C@@H:3]2[C@@H]([CH2+:2])[CH2:1]2)C1
broken C1–C2; formed C1–C3
reaction energy 16 ± 1 kJ/mol, barrier 52 ± 1 kJ/mol

C1CC1[CH+:1][CH:2]1C[CH2:3][CH2:4]1>>C1CC1[CH+:1][CH2:4][CH:2]1C[CH2:3]1
broken C1–C2, C3–C4; formed C1–C4, C2–C3
reaction energy 19 ± 1 kJ/mol, barrier 92 ± 2 kJ/mol

[CH+](C1CC1)[CH:1]1C[CH2:3][CH2:2]1>>[CH+](C1CC1)[C@@H:1]1C[C@@H:3]1[CH3:2]
broken C1–C2, C3–H4; formed C1–C3, C2–H4
reaction energy -37 ± 1 kJ/mol, barrier 151 ± 1 kJ/mol